Isomers by computed energy, kcal/mol (electronic energies, gas phase; best shapes found; from a machine-learned potential, ±0.5 kcal/mol)

C=C(C)/C(F)=N/C < CC1=C(F)CNC1 < C=C(C)C(=N)CF < C=C(C)C1(F)CN1 < C=[NH+][C-](F)C(=C)C
0.0, 2.7, 5.7, 20.2, 38.7